Reactions found by calculation (gas phase, no zero-point energy; products apart; closed-shell steps only; ±0.6 kcal/mol)

reactant: C[N:1](C)[C:2](CN)(CO)[CH3:3]
product: C[NH:1]C.NC[C:2](CO)=[CH2:3]
bonds: broken N1–C2, C3–H4; formed N1–H4
barrier: 70.9 kcal/mol
reaction energy: 19.9 kcal/mol

reactant: CN(C)[C:1](C)(CN)[CH2:2][OH:3]
product: CN(C)[CH:1](C)CN.[CH2:2]=[O:3]
bonds: broken C1–C2, O3–H4; formed C1–H4
barrier: 96.5 kcal/mol
reaction energy: 21.4 kcal/mol

reactant: CN(C)[C:1](C)(CO)[CH2:2][NH2:3]
product: CN(C)[CH:1](C)CO.[CH2:2]=[NH:3]
bonds: broken C1–C2, N3–H4; formed C1–H4
barrier: 98.9 kcal/mol
reaction energy: 21.7 kcal/mol